Easiest reactions found, calculated (electronic energies, gas phase; reactants and products apart; closed-shell steps only)

C/N=N/C=C\P.C1OP[C@H]2O[C@@H]12
* CN(/N=C\CP)P1OC[C@@H]2O[C@@H]21, energy change -121 ± 4 kJ/mol, barrier 106 ± 4 kJ/mol
* CN(N/C=C\P)P1OC[C@@H]2O[C@@H]21, energy change -125 ± 4 kJ/mol, barrier 130 ± 4 kJ/mol
* CN1[C@H]2COP[C@H]2ON1/C=C\P, energy change -28 ± 4 kJ/mol, barrier 235 ± 4 kJ/mol
* CN/N=C/[C@H](P)[C@]12O[C@H]1COP2, energy change -105 ± 4 kJ/mol, barrier 240 ± 9 kJ/mol

---

C/C(C#CN=O)=N/C=S
* CC1=C=C(N=O)SC=N1, energy change -58 ± 3 kJ/mol, barrier 64 ± 3 kJ/mol
* CC1(C#CN=O)N=CS1, energy change +16 ± 3 kJ/mol, barrier 90 ± 9 kJ/mol
* CC(=C=CN=O)N=C=S, energy change -115 ± 3 kJ/mol, barrier 135 ± 3 kJ/mol

---

C/N=C1\C=C(C)CO1
* CN=C=CC(C)C=O, energy change +89 ± 2 kJ/mol, barrier 263 ± 2 kJ/mol
* CNc1cc(C)co1, energy change -15 ± 2 kJ/mol, barrier 366 ± 2 kJ/mol
* C=NC1=CC(C)CO1, energy change +43 ± 2 kJ/mol, barrier 425 ± 2 kJ/mol
* C=C(C=C=NC)CO, energy change +119 ± 2 kJ/mol, barrier 456 ± 2 kJ/mol

---

O=NOC/C=C/CBr
* N=O.O=C/C=C/CBr, energy change +39 ± 9 kJ/mol, barrier 168 ± 2 kJ/mol
* C=CC(CBr)ON=O, energy change 0 ± 2 kJ/mol, barrier 197 ± 2 kJ/mol
* Br.C=C/C=C/ON=O, energy change +65 ± 3 kJ/mol, barrier 231 ± 2 kJ/mol
* C=O.O=N/C=C/CBr, energy change +55 ± 2 kJ/mol, barrier 231 ± 2 kJ/mol
* O=N/C(=C\CO)CBr, energy change -26 ± 2 kJ/mol, barrier 261 ± 3 kJ/mol